Easiest reactions found, calculated (electronic energies, gas phase; reactants and products apart; closed-shell steps only; machine-learned potential)

Reactant: COC/C(C)=C(\N)C(C)O
Product: COC[C@@H](C)[C@@]1(N)O[C@H]1C
Barrier: 202 ± 3 kJ/mol
Reaction energy: 36 ± 3 kJ/mol

Reactant: COC/C(C)=C(\N)C(C)O
Product: C=C(C)[C@@H](N)[C@@H](C)O.C=O
Barrier: 211 ± 3 kJ/mol
Reaction energy: 53 ± 3 kJ/mol

Reactant: COC/C(C)=C(\N)C(C)O
Product: C.COC/C(C)=C(\N)C=O
Barrier: 366 ± 3 kJ/mol
Reaction energy: 36 ± 3 kJ/mol

---

Reactant: CC1=NC(C)N1.OP1CCC1=S
Product: CC1=N[C@@](C)(S[C@H]2CCP2O)N1
Barrier: 129 ± 4 kJ/mol
Reaction energy: -89 ± 4 kJ/mol

Reactant: CC1=NC(C)N1.OP1CCC1=S
Product: CC1=N[C@@H](C)N1S[C@H]1CCP1O
Barrier: 179 ± 4 kJ/mol
Reaction energy: -58 ± 4 kJ/mol

---

Reactant: CC1=C(Cl)OC(C)N1
Product: C/C=[NH+]/C(C)=C(\[O-])Cl
Barrier: 79 ± 2 kJ/mol
Reaction energy: 0 ± 2 kJ/mol

---

Reactant: C=CCN(F)SNC
Product: C=CCN=S=NC.F
Barrier: 99 ± 2 kJ/mol
Reaction energy: -94 ± 2 kJ/mol

Reactant: C=CCN(F)SNC
Product: C=C/C=N/SNC.F
Barrier: 121 ± 2 kJ/mol
Reaction energy: -169 ± 2 kJ/mol

---

Reactant: CC1(C)CC1CBr
Product: Br.C=CCC(=C)C
Barrier: 176 ± 2 kJ/mol
Reaction energy: 69 ± 2 kJ/mol

Reactant: CC1(C)CC1CBr
Product: C=CCC(C)(C)Br
Barrier: 218 ± 2 kJ/mol
Reaction energy: -28 ± 2 kJ/mol

Reactant: CC1(C)CC1CBr
Product: CC(C)C/C=C/Br
Barrier: 307 ± 9 kJ/mol
Reaction energy: -8 ± 2 kJ/mol

---

Reactant: CS[C@@H]1N[C@@H](C)[C@]1(C)F
Product: CSC1NC(C)=C1C.F
Barrier: 273 ± 3 kJ/mol
Reaction energy: 69 ± 3 kJ/mol

Reactant: CS[C@@H]1N[C@@H](C)[C@]1(C)F
Product: C=C1[C@H](C)N[C@H]1SC.F
Barrier: 283 ± 3 kJ/mol
Reaction energy: 77 ± 3 kJ/mol

Reactant: CS[C@@H]1N[C@@H](C)[C@]1(C)F
Product: C=C[C@](C)(F)[C@@H](N)SC
Barrier: 299 ± 3 kJ/mol
Reaction energy: -16 ± 3 kJ/mol

Reactant: CS[C@@H]1N[C@@H](C)[C@]1(C)F
Product: CN[C@@H](C)[C@](C)(F)C=S
Barrier: 300 ± 3 kJ/mol
Reaction energy: 11 ± 3 kJ/mol

Reactant: CS[C@@H]1N[C@@H](C)[C@]1(C)F
Product: CS[C@H](C)[C@](C)(F)C=N
Barrier: 310 ± 9 kJ/mol
Reaction energy: -34 ± 3 kJ/mol

---

Reactant: C[C@@H]1OC[C@@H]1ON(C)CN
Product: C=NCN.C[C@@H]1OC[C@@H]1O
Barrier: 255 ± 3 kJ/mol
Reaction energy: -61 ± 3 kJ/mol

---

Reactant: N[C@@]12NCCS[C@@H]1N2
Product: N=CC1(N)NCCS1
Barrier: 96 ± 2 kJ/mol
Reaction energy: -63 ± 2 kJ/mol

Reactant: N[C@@]12NCCS[C@@H]1N2
Product: N=C1NCCSC1N
Barrier: 107 ± 2 kJ/mol
Reaction energy: -92 ± 2 kJ/mol

Reactant: N[C@@]12NCCS[C@@H]1N2
Product: NC1(NCCS)C=N1
Barrier: 294 ± 2 kJ/mol
Reaction energy: 110 ± 2 kJ/mol

Reactant: N[C@@]12NCCS[C@@H]1N2
Product: [CH]N/C(N)=N/CCS
Barrier: 296 ± 3 kJ/mol
Reaction energy: 126 ± 2 kJ/mol

Reactant: N[C@@]12NCCS[C@@H]1N2
Product: C=CN[C@@]1(N)N[C@H]1S
Barrier: 334 ± 9 kJ/mol
Reaction energy: 60 ± 2 kJ/mol